Computed reactions and barriers (electronic energies, gas phase; reactants and products apart; machine-learned potential)

CNN[CH:2]=[CH2:1].N=C/C([NH2:3])=[CH:4]/Cl → CNN[C@@H:2]([CH3:1])[C@H:4](Cl)C(C=N)=[NH:3] (addition): broken N3-H5; formed C1-H5, C2-C4; ΔE -20.7 ± 0.8 kcal/mol; barrier 33.1 ± 0.8 kcal/mol

C=CN[NH:1]C.N=C/[C:2](N)=[CH:3]/Cl → C=CN[N:1](C)[C@H:3](Cl)[C@@H:2](N)C=N (addition): broken N1-H4; formed N1-C3, H4-C2; ΔE -10.8 ± 0.8 kcal/mol; barrier 54.5 ± 0.8 kcal/mol

CNN[CH:2]=[CH2:1].N=[CH:3]/C(N)=[CH:4]/Cl → CNN[C@@H:2]([CH3:1])[C@H:4](Cl)C(N)=[C:3]=N (addition): broken C3-H5; formed C1-H5, C2-C4; ΔE -5.0 ± 0.8 kcal/mol; barrier 59.2 ± 0.8 kcal/mol

CC(=[C:1]=O)[C:2]1(C)CC[O:3]1 → CC1=[C:2](C)CC[O:3][C:1]1=O ([1,3] shift of a group): broken C2-O3; formed C1-O3; ΔE -43.5 ± 0.4 kcal/mol; barrier 30.4 ± 0.4 kcal/mol

CC(=[C:1]=O)[C:2]1(C)C[CH2:3][O:4]1 → C/C([CH:1]=O)=[C:2](\C)C[CH:3]=[O:4] (rearrangement): broken C2-O4, C3-H5; formed C1-H5; ΔE -19.2 ± 0.4 kcal/mol; barrier 43.1 ± 0.4 kcal/mol

CC(=C=O)[C:1]1(C)[CH2:2][CH2:3][O:4]1 → CC(=C=O)[C:1](C)=[O:4].[CH2:2]=[CH2:3] (retro-[2+2] cycloaddition): broken C1-C2, C3-O4; ΔE -3.2 ± 0.4 kcal/mol; barrier 58.1 ± 0.4 kcal/mol